Calculated reactions (gas phase, electronic energies; relative to separate molecules; from a machine-learned potential, ±3 kJ/mol)

reactant: CC1=C(Cl)[O:1][O:2]S1
product: CC(=S=[O:2])C(Cl)=[O:1]
bonds: broken O1–O2
barrier: 8 kJ/mol

---

reactant: CO/C(=C/N[BH2:1])O[CH:2]=[O:3]
product: COC1=CN[BH:1][O:3][CH2:2]O1
bonds: broken B1–H4; formed B1–O3, C2–H4
barrier: 125 kJ/mol

reactant: BN/C=[C:1](/OC)[O:2][CH:3]=O
product: BN/C=[CH:1]/OC.O=[C:3]=[O:2]
bonds: broken C1–O2, C3–H4; formed C1–H4
barrier: 318 kJ/mol

---

reactant: C[Si](C)(C)C[S:1](=O)(Cl)=[O:2].[SiH4:3]
product: C[Si](C)(C)C[SH:1](=O)(Cl)[O:2][SiH3:3]
bonds: broken Si3–H4; formed S1–H4, O2–Si3
barrier: 183 kJ/mol

reactant: C[Si](C)(C)C[S:1](=O)(=O)[Cl:2].[SiH4:3]
product: C[Si](C)(C)C[SH:1](=O)=O.[Cl:2][SiH3:3]
bonds: broken S1–Cl2, Si3–H4; formed S1–H4, Cl2–Si3
barrier: 239 kJ/mol

reactant: C[Si](C)(C)C[S:1](=O)(Cl)=[O:2].[SiH4:3]
product: C[Si](C)(C)C[S:1](=O)(Cl)([OH:2])[SiH3:3]
bonds: broken Si3–H4; formed S1–Si3, O2–H4
barrier: 307 kJ/mol

---

reactant: ClC[C:2]1([F:1])C[SiH2:4][CH2:3]1
product: ClC[C:2](C[SiH2:4][F:1])=[CH2:3]
bonds: broken F1–C2, C3–Si4; formed F1–Si4
barrier: 149 kJ/mol

reactant: F[C:1]1([CH2:2][Cl:3])C[SiH2][CH2:4]1
product: F[C:1]1([Cl:3])C[SiH2][CH2:4][CH2:2]1
bonds: broken C1–C4, C2–Cl3; formed C1–Cl3, C2–C4
barrier: 258 kJ/mol

reactant: C1[C:2]([F:1])([CH2:3][Cl:4])[CH2:6][SiH2:5]1
product: C([C:2]([CH2:3][F:1])=[CH2:6])[SiH2:5][Cl:4]
bonds: broken F1–C2, C3–Cl4, Si5–C6; formed F1–C3, Cl4–Si5
barrier: 280 kJ/mol

---

reactant: C[C:1]1([F:2])N=CC[NH:3]1
product: C[C:1]1=[N:3]CC=N1.[FH:2]
bonds: broken C1–F2, N3–H4; formed F2–H4
barrier: 154 kJ/mol

reactant: C[C:1]1([F:2])N=C[CH2:3]N1
product: C[c:1]1nc[cH:3][nH]1.[FH:2]
bonds: broken C1–F2, C3–H4; formed F2–H4
barrier: 154 kJ/mol

reactant: F[C:2]1([CH3:1])N=CC[NH:3]1
product: F[C:2](/N=C\C[NH2:3])=[CH2:1]
bonds: broken C1–H4, C2–N3; formed N3–H4
barrier: 319 kJ/mol

reactant: C[C:1]1(F)[N:2]=CC[NH:3]1
product: C/[C:1](F)=[N:3]/CC=[NH:2]
bonds: broken C1–N2, N3–H4; formed N2–H4
barrier: 324 kJ/mol

reactant: C[C:1]1(F)[N:2]=CC[NH:3]1
product: C/[C:1](F)=[N:3]\CC=[NH:2]
bonds: broken C1–N2, N3–H4; formed N2–H4
barrier: 339 kJ/mol

reactant: F[C:2]1([CH3:1])N=CC[NH:3]1
product: F[C:2]1=[N:3]CC=N1.[CH4:1]
bonds: broken C1–C2, N3–H4; formed C1–H4
barrier: 432 kJ/mol

---

reactant: O=[C:1]=[C:2](COC1CC1)N[SH:3]
product: O=[C:1]1[CH:2](COC2CC2)N[S:3]1
bonds: broken S3–H4; formed C1–S3, C2–H4
barrier: 191 kJ/mol

reactant: O=[C:1]=C(NS)[CH2:2][O:3][CH:4]1CC1
product: C1C[C:4]1=[O:3].O=[CH:1]C(NS)=[CH2:2]
bonds: broken C2–O3, C4–H5; formed C1–H5
barrier: 227 kJ/mol

reactant: C(=[O:1])=[C:2](COC1CC1)[NH:3][SH:4]
product: C([OH:1])#[C:2]COC1CC1.[NH:3]=[S:4]
bonds: broken C2–N3, S4–H5; formed O1–H5
barrier: 263 kJ/mol

reactant: C(OC1CC1)C(N[SH:3])=[C:2]=[O:1]
product: C(OC1CC1)C1=[C:2]([OH:1])[S:3]N1
bonds: broken S3–H4; formed O1–H4, C2–S3
barrier: 293 kJ/mol

reactant: O=C=C(C[O:1][CH:2]1C[CH2:3]1)NS
product: C1[CH:2]=[CH:3]1.O=C=C(C[OH:1])NS
bonds: broken O1–C2, C3–H4; formed O1–H4
barrier: 351 kJ/mol